Computed reactant, transition state and product (electronic energies, gas phase; from a machine-learned potential, ±2 kJ/mol)

C[Si](C)(C)/C=C\S → C.C[Si](C)=CC=S (loss of methane)

19
reactant, positions in Å
C -0.071 -1.056 -1.214
C 0.001 -2.368 -0.944
S 0.158 -3.177 0.603
Si -0.029 0.406 -0.053
C -0.173 1.938 -1.109
C -1.465 0.354 1.143
C 1.588 0.463 0.887
H -0.166 -0.830 -2.273
H -0.039 -3.104 -1.738
H 0.184 -2.090 1.380
H -1.099 1.934 -1.684
H -0.168 2.837 -0.490
H 0.658 2.013 -1.812
H -2.412 0.367 0.602
H -1.461 -0.537 1.772
H -1.441 1.225 1.800
H 1.638 1.364 1.502
H 2.430 0.485 0.193
H 1.728 -0.395 1.544

19
transition state, 192 kJ/mol above the reactant
C 0.075 -1.027 -1.479
C -0.023 -2.324 -1.053
S 0.096 -2.787 0.588
Si 0.267 0.260 -0.247
C -0.227 1.940 -0.875
C -1.350 -0.088 1.208
C 1.725 0.376 0.884
H -0.116 -0.787 -2.519
H -0.239 -3.107 -1.774
H -0.614 -1.033 0.955
H -1.241 1.936 -1.274
H -0.153 2.710 -0.107
H 0.447 2.215 -1.688
H -2.278 -0.283 0.679
H -1.426 -0.390 2.253
H -1.176 0.991 1.251
H 1.529 1.062 1.709
H 2.572 0.769 0.318
H 1.993 -0.601 1.279

19
product, +147 kJ/mol relative to the reactant
C -0.184 -1.072 -1.428
C -0.151 -2.403 -0.937
S 0.493 -2.939 0.485
Si 0.646 0.286 -0.744
C 0.388 1.959 -1.495
C -1.808 0.044 1.909
C 1.848 0.241 0.653
H -0.760 -0.897 -2.331
H -0.625 -3.148 -1.575
H -1.070 -0.718 1.662
H -0.287 1.914 -2.345
H -0.035 2.638 -0.751
H 1.337 2.387 -1.818
H -2.661 -0.059 1.242
H -2.131 -0.088 2.937
H -1.382 1.039 1.799
H 1.309 0.199 1.602
H 2.493 1.119 0.647
H 2.439 -0.672 0.594

Changing bonds at start, saddle and product (Å; atoms numbered as listed): S3-H10 1.34, 1.93, 2.96; Si4-C6 1.87, 2.20, 3.62; C6-H10 2.96, 1.22, 1.09